Computed reactant, transition state and product (gas phase, no zero-point energy; machine-learned potential, ±1.5 kJ/mol)

O=C1C=NC1 → C=NC=C=O (ring opening)

8
reactant, positions in Å
C -0.3 0.5 1.1
C 0.3 -0.7 0.3
O 0.8 -1.7 0.6
N -0.6 1.1 0.1
C -0.1 0.1 -0.9
H -0.5 0.7 2.1
H 0.8 0.5 -1.5
H -0.8 -0.3 -1.5

8
transition state, 131 kJ/mol above the reactant
C -0.2 0.4 1.1
C 0.4 -0.8 0.6
O 0.6 -1.9 0.8
N -0.8 0.8 0.0
C -0.3 0.3 -1.1
H -0.1 0.9 2.0
H 0.8 0.5 -1.2
H -0.9 0.1 -1.9

8
product, +13 kJ/mol relative to the reactant
C -0.2 0.3 1.1
C 0.7 -0.7 1.1
O 1.5 -1.6 1.0
N -0.8 0.8 -0.1
C -0.5 0.3 -1.2
H -0.4 0.8 2.0
H 0.2 -0.5 -1.4
H -1.0 0.8 -2.1

Changing bonds at start, saddle and product (Å; atoms numbered as listed): C2–C5 1.54, 2.13, 2.78